Easiest reactions found, calculated (gas phase, no zero-point energy; relative to separate molecules; products apart, ions in contact; closed-shell steps only; machine-learned potential)

Reactions of NCNSC(=O)Br
* NCNC(=O)SBr, barrier 38.9 ± 0.6 kcal/mol; ΔE = -11.0 ± 0.5 kcal/mol
* C=NSC(=O)Br.N, barrier 47.8 ± 0.5 kcal/mol; ΔE = 18.6 ± 0.5 kcal/mol
* NCNSBr.[C-]#[O+], barrier 50.7 ± 0.6 kcal/mol; ΔE = 5.9 ± 0.5 kcal/mol
* O=C(Br)NCNS, barrier 54.1 ± 0.5 kcal/mol; ΔE = -4.0 ± 0.5 kcal/mol

Reactions of C=CP(C)N.CCC#CPN
* CCC(=C=PN)C(C)P(C)N, barrier 26.3 ± 0.8 kcal/mol; ΔE = -32.3 ± 0.8 kcal/mol
* CC=C=C(CCP(C)N)PN, barrier 30.5 ± 0.8 kcal/mol; ΔE = -23.2 ± 0.8 kcal/mol

Reactions of C=C(CC)CC(P)(CC)NC
* CC[C@@]1(C)CN[C@@](P)(CC)C1, barrier 87.8 ± 0.8 kcal/mol; ΔE = -20.4 ± 0.8 kcal/mol
* CC[C@@]1(C)CC[C@](P)(NC)C1, barrier 92.9 ± 0.8 kcal/mol; ΔE = -18.2 ± 0.8 kcal/mol

Reactions of NC1C(=O)C1=O
* NC(=C=O)C=O, barrier 29.0 ± 0.5 kcal/mol; ΔE = -42.9 ± 0.4 kcal/mol

Reactions of C[C@@H](CCl)[C@@H]1CC1=N
* CC(=N)/C=C(/C)CCl, barrier 57.4 ± 2.1 kcal/mol; ΔE = -23.4 ± 0.6 kcal/mol

Reactions of C=NCCN=C=N
* C=[NH+]CCN=C=[N-], barrier 31.7 ± 0.5 kcal/mol; ΔE = 28.9 ± 0.5 kcal/mol
* C=CN=C.N#CN, barrier 50.2 ± 0.6 kcal/mol; ΔE = 12.4 ± 0.5 kcal/mol
* C=NCCNC#N, barrier 80.5 ± 0.6 kcal/mol; ΔE = -4.9 ± 0.5 kcal/mol
* C=NCNC1=NC1, barrier 85.0 ± 0.6 kcal/mol; ΔE = 25.9 ± 0.5 kcal/mol
* N=C1C=NCCN1, barrier 90.6 ± 0.5 kcal/mol; ΔE = -21.5 ± 0.5 kcal/mol

Reactions of CNC1CN1.NC(=S)C1C=C1
* C[NH+](C1CN1)C1[CH-]C1C(N)=S, barrier 19.3 ± 0.8 kcal/mol; ΔE = 9.9 ± 0.8 kcal/mol
* CN([C@@H]1CN1)[C@@]([NH3+])([S-])C1C=C1, barrier 40.5 ± 0.8 kcal/mol; ΔE = 10.9 ± 0.8 kcal/mol
* C=C/C=C(\N)[S-].CNC1C=[NH+]1, barrier 51.5 ± 2.1 kcal/mol; ΔE = 16.4 ± 2.1 kcal/mol
* C=C[C@@H]1S[C@@]1(N)N(C)[C@H]1CN1, barrier 54.2 ± 0.8 kcal/mol; ΔE = -36.9 ± 0.8 kcal/mol

Reactions of CO[C@@H](S)[C@H]1C[C@@H]1C
* CO.C[C@H]1C[C@@H]1C=S, barrier 40.9 ± 0.6 kcal/mol; ΔE = 14.2 ± 0.6 kcal/mol